Partners for CN(C)/C=C\C#N: lowest computed barriers found (electronic energies, gas phase; relative to separate molecules; machine-learned potential, ±0.7 kcal/mol)

| partner | products | barrier (kcal/mol) | reaction energy (kcal/mol) |
|---|---|---|---|
| hydrogen bromide | CN(C)C(Br)CC#N | 5.8 | -18.0 |
| diazomethane | CN(C)[C@@H]1N=NC[C@@H]1C#N | 19.0 | -27.2 |
| imidazole | CN(C)C(CC#N)C1N=CC=N1 | 31.3 | 0.6 |
| vinyl alcohol | C[N+]1(C)[CH-][C@@H](C#N)C[C@@H]1O | 39.5 | 23.3 |
| methylamine | CNC(CC#N)N(C)C | 43.9 | -12.1 |